Lowest calculated barriers found (gas phase, no zero-point energy; products apart)

**C=C/N=C(/C)S**
→ C/C=N\C(C)=S: energy change -15 ± 2 kJ/mol, barrier 102 ± 2 kJ/mol
→ CC1(S)CC=N1: energy change 47 ± 2 kJ/mol, barrier 213 ± 2 kJ/mol
→ C[C-]1N=CC[SH+]1: energy change 191 ± 2 kJ/mol, barrier 223 ± 2 kJ/mol
→ C=C=NC(C)=S.[H][H]: energy change 174 ± 2 kJ/mol, barrier 260 ± 2 kJ/mol
→ C=CNC(=C)S: energy change 36 ± 2 kJ/mol, barrier 275 ± 2 kJ/mol

* * *

**CN(C=N)C(Cl)CO**
→ CN(C=N)/C=C/O.Cl: energy change 78 ± 2 kJ/mol, barrier 142 ± 2 kJ/mol
→ CNC(Cl)COC=N: energy change 12 ± 2 kJ/mol, barrier 239 ± 2 kJ/mol
→ C/N=C/N.O/C=C/Cl: energy change 99 ± 2 kJ/mol, barrier 265 ± 3 kJ/mol
→ C=C(Cl)N(C)C=N.O: energy change 68 ± 2 kJ/mol, barrier 305 ± 2 kJ/mol
→ C=O.CN(C=N)CCl: energy change 87 ± 2 kJ/mol, barrier 462 ± 2 kJ/mol

* * *

**CC(=N)C1(S)CO1**
→ CC(=N)C(=S)CO: energy change -66 ± 2 kJ/mol, barrier 150 ± 2 kJ/mol
→ CC(=N)C(=O)CS: energy change -102 ± 2 kJ/mol, barrier 216 ± 2 kJ/mol
→ CC1=NC1(S)CO: energy change 32 ± 2 kJ/mol, barrier 230 ± 9 kJ/mol
→ C[C@]1(N)S[C@]12CO2: energy change 28 ± 2 kJ/mol, barrier 236 ± 2 kJ/mol
→ COC(=S)C(C)=N: energy change -78 ± 2 kJ/mol, barrier 273 ± 2 kJ/mol
→ C=C(N)C1(S)CO1: energy change 11 ± 2 kJ/mol, barrier 292 ± 2 kJ/mol

* * *

**NC1=C=C(OCF)OCOC1**
→ N=C1C=C(OCF)OCOC1: energy change -115 ± 3 kJ/mol, barrier 155 ± 3 kJ/mol
→ NC(C#COCF)COC=O: energy change -26 ± 3 kJ/mol, barrier 220 ± 3 kJ/mol
→ N/C(C#COCF)=C/OCO: energy change 63 ± 3 kJ/mol, barrier 230 ± 3 kJ/mol
→ NC1C#COCOC1.O=CF: energy change 124 ± 3 kJ/mol, barrier 290 ± 3 kJ/mol
→ NC(=C=C=O)COCOCF: energy change -77 ± 3 kJ/mol, barrier 330 ± 3 kJ/mol